Easiest calculated reactions found for N#CCN=C=O, by partner (gas phase, electronic energies; relative to separate molecules; closed-shell steps only; machine-learned potential, ±0.5 kcal/mol)

borane: BO/C=N/CC#N, barrier 3.7 kcal/mol, ΔE -41.5 kcal/mol
formic acid: N#CCNC(=O)OC=O, barrier 9.2 kcal/mol, ΔE -14.5 kcal/mol
N,N-dimethylvinylamine: CN(C)CCC(=O)/N=C\C#N, barrier 30.5 kcal/mol, ΔE -6.5 kcal/mol
ammonia: N#CC/N=C(\N)O, barrier 34.0 kcal/mol, ΔE -12.2 kcal/mol
silane: N#CC/N=C/O[SiH3], barrier 36.8 kcal/mol, ΔE -33.0 kcal/mol
hydrogen sulfide: [NH+]#CC/N=C(/[O-])S, barrier 56.7 kcal/mol, ΔE 47.4 kcal/mol